Easiest reactions found, calculated (gas phase, no zero-point energy; reactants and products apart)

reaction, barrier, reaction energy (kcal/mol)
[SiH4].c1ccc(Cc2ccccn2)cc1>>[SiH3]C1(Cc2ccccc2)C=CCC=N1  44.8 ± 1.0  4.8 ± 1.0
[SiH4].c1ccc(Cc2ccccn2)cc1>>[SiH3]C1(Cc2ccccn2)C=CCC=C1  48.9 ± 1.0  5.9 ± 1.0
CC(=O)Nc1ccccn1.[SiH4]>>CC(=O)NC1=NCC=CC1[SiH3]  42.4 ± 0.8  0.8 ± 0.8
CC(=O)Nc1ccccn1.[SiH4]>>CC(=O)NC1=NC([SiH3])C=CC1  44.8 ± 0.8  2.2 ± 0.8
CCc1ccccn1.[SiH4]>>CCC1=NCC=CC1[SiH3]  41.7 ± 0.7  1.7 ± 0.6
CCc1ccccn1.[SiH4]>>CC[C@H]1C=C[C@H]([SiH3])C=N1  42.3 ± 0.7  4.2 ± 0.7
CCc1ccccn1.[SiH4]>>CCC1=NC([SiH3])C=CC1  44.3 ± 0.7  1.9 ± 0.7
CCc1ccccn1.[SiH4]>>CCC1([SiH3])C=CCC=N1  45.1 ± 0.7  5.6 ± 0.7
CCc1ccccn1.[SiH4]>>CCC1=CCC=CN1[SiH3]  53.5 ± 0.6  -9.2 ± 0.6
FC(F)c1ccccn1.[SiH4]>>FC(F)C1=NCC=CC1[SiH3]  42.4 ± 0.7  1.0 ± 0.7
FC(F)c1ccccn1.[SiH4]>>FC(F)[C@H]1C=C[C@H]([SiH3])C=N1  43.2 ± 0.8  1.1 ± 0.7
FC(F)c1ccccn1.[SiH4]>>FC(F)C1=NC([SiH3])C=CC1  44.3 ± 0.7  1.4 ± 0.7
FC(F)c1ccccn1.[SiH4]>>FC(F)C1([SiH3])C=CCC=N1  45.2 ± 0.7  2.6 ± 0.7
FC(F)c1ccccn1.[SiH4]>>FC(F)C1=CCC=CN1[SiH3]  52.7 ± 0.7  -9.2 ± 0.7
COc1ccc(-c2ccccn2)cc1.[SiH4]>>COc1ccc(C2=NCC=CC2[SiH3])cc1  41.7 ± 1.1  1.7 ± 1.1
[SiH4].c1ccncc1>>[SiH3]C1C=CCN=C1  42.8 ± 0.6  2.7 ± 0.5
[SiH4].c1ccncc1>>[SiH3]C1C=CCC=N1  45.6 ± 0.5  3.5 ± 0.5
[SiH4].c1ccncc1>>[SiH3]N1C=CC=CC1  50.1 ± 0.5  -8.2 ± 0.5
[SiH4].c1ccncc1>>[SiH3]N1C=CCC=C1  53.0 ± 0.5  -11.2 ± 0.5
[SiH4].c1ccncc1>>[SiH3]C1C=CNC=C1  60.2 ± 0.5  1.7 ± 0.5
CC(=O)Oc1ccccn1.[SiH4]>>CC(=O)OC1=NCC=CC1[SiH3]  40.7 ± 0.8  -1.2 ± 0.8
CC(=O)Oc1ccccn1.[SiH4]>>CC(=O)O[C@H]1C=C[C@H]([SiH3])C=N1  42.5 ± 0.8  1.9 ± 0.8
CC(=O)Oc1ccccn1.[SiH4]>>CC=O.[SiH3]Oc1ccccn1  44.0 ± 0.8  -22.0 ± 0.8
CC(=O)Oc1ccccn1.[SiH4]>>CC(=O)OC1=NC([SiH3])C=CC1  44.6 ± 0.8  -0.1 ± 0.8
CC(=O)Oc1ccccn1.[SiH4]>>CC(=O)OC1([SiH3])C=CCC=N1  47.2 ± 0.8  5.2 ± 0.8
CC(=O)Oc1ccccn1.[SiH4]>>CC(=O)OC1=CCC=CN1[SiH3]  54.6 ± 0.8  -9.6 ± 0.8
CC#Cc1ccccn1.[SiH4]>>CC#CC1=NCC=CC1[SiH3]  42.6 ± 0.8  1.9 ± 0.7
CC#Cc1ccccn1.[SiH4]>>CC#C[C@H]1C=C[C@H]([SiH3])C=N1  44.6 ± 0.7  7.1 ± 0.7
CC#Cc1ccccn1.[SiH4]>>CC#CC1([SiH3])C=CCC=N1  45.1 ± 0.7  6.9 ± 0.7
CC#Cc1ccccn1.[SiH4]>>CC=C=C1N=CC=CC1[SiH3]  47.0 ± 0.7  2.7 ± 0.7
CC#Cc1ccccn1.[SiH4]>>CC#CC1=CC=CCN1[SiH3]  51.1 ± 0.7  -10.0 ± 0.7
CC#Cc1ccccn1.[SiH4]>>CC#CC1=CCC=CN1[SiH3]  52.0 ± 0.7  -12.6 ± 0.7
CC#Cc1ccccn1.[SiH4]>>C/C([SiH3])=C/c1ccccn1  52.9 ± 0.7  -45.1 ± 0.7
CC#Cc1ccccn1.[SiH4]>>CC([SiH3])=C=C1CC=CC=N1  53.9 ± 0.8  0.9 ± 0.7
CC#Cc1ccccn1.[SiH4]>>CC#CC1=CC([SiH3])C=CN1  59.4 ± 0.7  0.2 ± 0.7
COc1ccccn1.[SiH4]>>COC1=NCC=CC1[SiH3]  41.2 ± 0.6  -2.1 ± 0.6
COc1ccccn1.[SiH4]>>COC1=NC([SiH3])C=CC1  44.0 ± 0.7  -1.4 ± 0.6
COc1ccccn1.[SiH4]>>CO[C@H]1C=C[C@H]([SiH3])C=N1  44.7 ± 0.7  9.8 ± 0.7
COc1ccccn1.[SiH4]>>COC1([SiH3])C=CCC=N1  48.5 ± 0.7  14.0 ± 0.7
COc1ccccn1.[SiH4]>>COC1=CCC=CN1[SiH3]  56.3 ± 0.6  -7.2 ± 0.6
COc1ccccn1.[SiH4]>>COC1=CC([SiH3])C=CN1  64.0 ± 0.7  6.9 ± 0.7
OCc1ccccn1.[SiH4]>>OCC1=NCC=CC1[SiH3]  41.3 ± 0.7  -0.1 ± 0.6
OCc1ccccn1.[SiH4]>>OC[C@H]1C=C[C@H]([SiH3])C=N1  42.7 ± 0.7  2.9 ± 0.7
OCc1ccccn1.[SiH4]>>OCC1=NC([SiH3])C=CC1  43.8 ± 0.7  0.7 ± 0.7
OCc1ccccn1.[SiH4]>>OCC1([SiH3])C=CCC=N1  46.0 ± 0.7  4.3 ± 0.7
OCc1ccccn1.[SiH4]>>OCC1=CCC=CN1[SiH3]  53.3 ± 0.6  -10.0 ± 0.7
OCc1ccccn1.[SiH4]>>OCC1=CC([SiH3])C=CN1  60.9 ± 0.7  1.9 ± 0.7
C=CO.COC(=O)c1ccccn1>>COC(=O)C1=N[C@H]2C=C[C@@H]1[C@H](O)C2  32.6 ± 0.9  -3.2 ± 0.9
C=CO.COC(=O)c1ccccn1>>COC(=O)C1=N[C@H]2C=C[C@@H]1C[C@@H]2O  33.9 ± 0.9  -3.6 ± 0.9
C=CO.COC(=O)c1ccccn1>>COC(=O)C1(CC=O)CC=CC=N1  44.5 ± 0.9  1.0 ± 0.9
C=CO.COC(=O)c1ccccn1>>COC(=O)C1=CCC(CC=O)C=N1  45.0 ± 0.9  0.4 ± 0.9
C=CO.COC(=O)c1ccccn1>>COC(=O)[C@H]1N=CC=C[C@@H]1CC=O  45.9 ± 0.9  2.4 ± 0.9
C=CO.COC(=O)c1ccccn1>>COC(=O)C1=NCC=CC1/C=C/O  55.7 ± 0.9  10.5 ± 0.9
C=CO.COC(=O)c1ccccn1>>COC(OCC=O)c1ccccn1  65.1 ± 1.0  7.8 ± 0.9
C=CO.COC(=O)c1ccccn1>>COC(=O)c1cc(C(C)O)ccn1  90.4 ± 0.9  -24.8 ± 0.9
C=CO.CSc1ccccn1>>CSC1=CC=CC(CC=O)N1  23.4 ± 0.8  0.2 ± 0.8
C=CO.CSc1ccccn1>>CSC1=N[C@H]2C=C[C@@H]1[C@H](O)C2  29.9 ± 0.8  -8.0 ± 0.8
C=CO.CSc1ccccn1>>CSC1=N[C@H]2C=C[C@@H]1C[C@H]2O  31.0 ± 0.8  -8.3 ± 0.8
C=CO.CSc1ccccn1>>CS[C@]12C=C[C@H](C=N1)[C@H](O)C2  34.4 ± 0.8  0.1 ± 0.8
C=CO.CSc1ccccn1>>CSC1=NC(/C=C\O)C=CC1  54.3 ± 0.8  6.9 ± 0.8